Loss of hydrogen cyanide, calculated (electronic energies, gas phase; closed-shell steps only; machine-learned potential)

barrier in kcal/mol
- C=NC1(C(=O)F)C=C[C]N1 → C#N.O=C(F)c1ccc[nH]1: 33.0 ± 0.7
- C=NSC(=O)/C(C)=N\N → C#N.C/C(=N/N)C(O)=S: 45.4 ± 0.6
- C=NN(CC)CO → C#N.CCNCO: 57.9 ± 0.5
- C=NC(=O)N(C)N → C#N.CN(N)[C]O: 76.9 ± 0.7
- C/C=C1/CCOP(C#N)[SiH2]1 → C#N.C/C=C1/CCOP=[SiH]1: 87.0 ± 0.7
- CCNC(Br)C(C)(C)C=N → C#N.CCNC(Br)C(C)C: 97.8 ± 0.7
- N=CCC1(Cl)CCOCC1=O → C#N.CC1(Cl)CCOCC1=O: 99.3 ± 0.9
- CCCCC=N → C#N.CCCC: 101.7 ± 0.4
- C=C(F)C=N → C#N.C=CF: 107.9 ± 0.4